Lowest calculated barriers found (gas phase, electronic energies; reactants and products apart; closed-shell steps only; from a machine-learned potential)

From N#C/C=C/O.S
→ N#CCC(O)S: Ea = 2.01 ± 0.02 eV; energy change -0.76 ± 0.02 eV  (addition)
→ N=C(S)/C=C/O: Ea = 2.03 ± 0.02 eV; energy change -0.25 ± 0.02 eV  (addition)
→ N=C=CC(O)S: Ea = 2.10 ± 0.02 eV; energy change 0.42 ± 0.02 eV  (addition)
From N#C/C=C\c1cccs1.S
→ N#CCC(S)c1cccs1: Ea = 1.99 ± 0.09 eV; energy change -0.67 ± 0.03 eV  (addition)
→ N#CC(S)Cc1cccs1: Ea = 2.43 ± 0.09 eV; energy change -0.59 ± 0.03 eV  (addition)
From N#C/C=C/c1ccc(N)cc1.S
→ N=C=CC(S)c1ccc(N)cc1: Ea = 2.09 ± 0.04 eV; energy change 0.53 ± 0.04 eV  (addition)
→ Nc1ccc(/C=C/[C]NS)cc1: Ea = 2.43 ± 0.04 eV; energy change 1.87 ± 0.04 eV  (addition)
From N#C/C=C\C(=O)O.S
→ N#CC(S)C=C(O)O: Ea = 1.23 ± 0.03 eV; energy change 0.16 ± 0.02 eV  (addition)
→ N#C/C=C\C(O)(O)S: Ea = 1.66 ± 0.02 eV; energy change 0.26 ± 0.02 eV  (addition)
→ N=C=CC(S)C(=O)O: Ea = 2.13 ± 0.03 eV; energy change 0.22 ± 0.02 eV  (addition)
→ N=C(S)/C=C\C(=O)O: Ea = 2.15 ± 0.02 eV; energy change -0.26 ± 0.02 eV  (addition)
→ N#CCC(S)C(=O)O: Ea = 2.32 ± 0.03 eV; energy change -0.93 ± 0.02 eV  (addition)
From BO.N#C/C=C\F
→ N#CC(BO)CF: Ea = 0.81 ± 0.02 eV; energy change -1.56 ± 0.02 eV  (addition)
→ OB/N=C/C=C\F: Ea = 0.99 ± 0.02 eV; energy change -1.40 ± 0.02 eV  (addition)
→ N#CCC(F)BO: Ea = 1.28 ± 0.02 eV; energy change -1.46 ± 0.02 eV  (addition)
→ FC1C=C=N[BH2-][OH+]1: Ea = 1.65 ± 0.02 eV; energy change 1.42 ± 0.02 eV  ([4+2] cycloaddition)
→ C=CC#N.OBF: Ea = 1.70 ± 0.02 eV; energy change -2.45 ± 0.02 eV
→ OBN=C=CCF: Ea = 1.80 ± 0.02 eV; energy change -1.29 ± 0.02 eV  (addition)
→ BOC(F)C=C=N: Ea = 2.40 ± 0.02 eV; energy change 0.21 ± 0.02 eV  (addition)
From CS(=O)/C=C/C#N.NO
→ C[S+](O)[CH-]C(C#N)NO: Ea = 1.09 ± 0.03 eV; energy change 0.35 ± 0.03 eV  (addition)
→ C[S+](O)[CH-]C(C#N)ON: Ea = 1.13 ± 0.03 eV; energy change 0.38 ± 0.03 eV  (addition)
From N#C/C=C/c1cccs1.NO
→ N#CCC(NO)c1cccs1: Ea = 1.77 ± 0.03 eV; energy change -0.76 ± 0.03 eV  (addition)
→ N#CC(Cc1cccs1)NO: Ea = 2.32 ± 0.03 eV; energy change -0.64 ± 0.03 eV  (addition)
→ N#C/C=C/C1=CCC(ON)S1: Ea = 2.49 ± 0.03 eV; energy change -0.02 ± 0.03 eV  (addition)
→ N=C=CC(ON)c1cccs1: Ea = 2.59 ± 0.03 eV; energy change 0.63 ± 0.03 eV  (addition)
→ N#C/C=C/C1=CC(NO)CS1: Ea = 2.74 ± 0.03 eV; energy change -0.06 ± 0.03 eV  (addition)
From COC/C=C/C#N.NO
→ COCC(CC#N)NO: Ea = 1.52 ± 0.03 eV; energy change -0.97 ± 0.03 eV  (addition)
→ COCC(CC#N)ON: Ea = 2.04 ± 0.03 eV; energy change -0.71 ± 0.03 eV  (addition)
→ COC/C=C/C(=N)NO: Ea = 2.28 ± 0.03 eV; energy change -0.55 ± 0.03 eV  (addition)
→ COCCC(C#N)NO: Ea = 2.52 ± 0.03 eV; energy change -0.78 ± 0.03 eV  (addition)